Isomers by computed energy, kcal/mol (gas phase, no zero-point energy; best shapes found; ±0.5 kcal/mol)

C#C[C@H]1CC(=O)[C@H]1C < C/C=C1/CC=C=CO1 < C=C1OC=C=CC1C
0.0, 23.5, 24.6

---

CC1=C(C)CPC1 < CC(C)=C(C)C=P < C=C(C)/C(C)=C\P < C=C(C)C(C)C=P < CC1=C(C)C(P)C1 < C[C@H]1C[C@]1(C)C=P < CC(C)=C1CC1P
0.0, 20.4, 24.2, 26.2, 28.0, 31.8, 39.3